Calculated reactions (electronic energies, gas phase; relative to separate molecules; closed-shell steps only; ±3 kJ/mol)

CNC[C@H](C)[C@@H](C)[C@@H](F)Br
  Br.CNCC(C)/C(C)=C\F   barrier 234 kJ/mol
  C[NH2+]CC(C)/C(C)=C\F.[Br-]   barrier 238 kJ/mol
  CNCC(C)/C(C)=C/Br.F   barrier 284 kJ/mol
  C=NC.CC[C@@H](C)[C@@H](F)Br   barrier 454 kJ/mol
  CC[C@](C)(CNC)[C@@H](F)Br   barrier 528 kJ/mol
CC1(F)NN1F.CP(C)C=O
  CC1(F)N=N1.C[PH](C)(F)C=O   barrier 69 kJ/mol
  CC1(F)N2N1P2(C)(C)C=O.F   barrier 95 kJ/mol
  CC1(F)NP(C)(C)(C=O)N1F   barrier 152 kJ/mol